Computed reactions, easiest found (gas phase, electronic energies; reactants and products apart; closed-shell steps only)

**C[B-]1([O+]2CC(S)C2O)CN[SiH2]1**
- CB1CN[SiH2]C[C@@H](S)[C@H](O)O1: activation energy 51 ± 1 kcal/mol, energy change -75 ± 1 kcal/mol

**CC(O)=C=C=NC#CNS**
- CC(O)=C=C=NC=C=[NH+][S-]: activation energy 40 ± 1 kcal/mol, energy change 3 ± 1 kcal/mol
- CC(O)=C=C=N[C]/C=N\S: activation energy 64 ± 1 kcal/mol, energy change 6 ± 1 kcal/mol

**CCOC(CC)N(C)O**
- C=NC(CC)OCC.O: activation energy 61 ± 1 kcal/mol, energy change -22 ± 1 kcal/mol
- C=C.CCC(O)N(C)O: activation energy 72 ± 1 kcal/mol, energy change 16 ± 1 kcal/mol
- CCCOCC.CN=O: activation energy 104 ± 1 kcal/mol, energy change 26 ± 1 kcal/mol

**CC(=O)[C@@]1(P)[C@@H]2O[C@@H]21**
- CC(=O)/C(P)=C\C=O: activation energy 16 ± 1 kcal/mol, energy change -57 ± 1 kcal/mol
- CC(=O)C1=CC1OP: activation energy 54 ± 1 kcal/mol, energy change -24 ± 1 kcal/mol

**CC/C(C)=N/[SiH3]**
- C/C=C(\C)N[SiH3]: activation energy 65 ± 1 kcal/mol, energy change 0 ± 1 kcal/mol
- C[C@@H]1[C@H](C)N1[SiH3]: activation energy 83 ± 2 kcal/mol, energy change 15 ± 1 kcal/mol
- C.CC=C=N[SiH3]: activation energy 93 ± 1 kcal/mol, energy change 25 ± 1 kcal/mol

**C=C(N)[C@@H](N)[C@@H](C)CN=N**
- C=C(N)C(N)C(C)C.N#N: activation energy 49 ± 1 kcal/mol, energy change -55 ± 1 kcal/mol
- C/C(N)=C/N.C=CCN=N: activation energy 60 ± 1 kcal/mol, energy change 21 ± 1 kcal/mol

**C1OOC12CO2.NSC1=C(Br)C1**
- N/[S+]=C1/C[C@@]1(Br)OC[C@]1([O-])CO1: activation energy 23 ± 2 kcal/mol, energy change -37 ± 2 kcal/mol

**C[C@@]1(/C=C/O)O[C@]1(N)O**
- CC(O)(/C=C/O)C(N)=O: activation energy 15 ± 1 kcal/mol, energy change -30 ± 1 kcal/mol
- CC(O)(/C=C/O)C(=N)O: activation energy 21 ± 1 kcal/mol, energy change -16 ± 1 kcal/mol
- C/C(=C/C(O)O)C(N)=O: activation energy 37 ± 1 kcal/mol, energy change -33 ± 1 kcal/mol
- CC1(/C=C/O)OC1=N.O: activation energy 66 ± 1 kcal/mol, energy change 18 ± 1 kcal/mol